Computed activation energies (gas phase, no zero-point energy; from a machine-learned potential)

OC/C(Br)=C1/CCON1

| product | barrier (kcal/mol) |
|---|---|
| C=C(Br)C1=NOCC1.O | 36 ± 1 |
| O/C=C(/Br)C1=NOCC1.[H][H] | 59 ± 1 |
| Br.OC=C=C1CCON1 | 72 ± 1 |
| C=C/C(NO)=C(\Br)CO | 81 ± 1 |

F[C@H]1O[C@H](Cl)S1

| product | barrier (kcal/mol) |
|---|---|
| FC=S.O=CCl | 39 ± 1 |
| O=CF.S=CCl | 42 ± 1 |

C/C=C\C=C(/CC)SCO

| product | barrier (kcal/mol) |
|---|---|
| C/C=C\CC(=S)CC.C=O | 39 ± 1 |
| C/C=C(/C=C\CC)SCO | 42 ± 1 |
| C=C[C@H]1C[C@]1(CC)SCO | 69 ± 2 |
| C/C=C\[C@H]1CC[C@H]1SCO | 89 ± 2 |

C=C([O-])COC

| product | barrier (kcal/mol) |
|---|---|
| [CH2-]OCC(C)=O | 42 ± 1 |
| C=C(C)[O-].C=O | 47 ± 1 |
| C=C(O)[CH-]OC | 51 ± 1 |
| [CH2-]C1(O)COC1 | 58 ± 1 |
| CO.[O-]C1=CC1 | 59 ± 1 |
| C=C(C[O-])OC | 60 ± 1 |
| [CH-]=C(O)COC | 61 ± 1 |
| CCC(=O)C[O-] | 61 ± 1 |
| CO/C=C(/C)[O-] | 61 ± 1 |
| O[C-]1CCOC1 | 63 ± 1 |